Calculated relative energies of isomers, kcal/mol (electronic energies, gas phase; best shapes found; from a machine-learned potential)

C[C@H]1C[C@@H](C)SS[C@@]1(C)F < CC1CC(C)C(C)(F)S1=S < C/C=C/[C@H](C)[C@](C)(F)SS < C=C(F)[C@@H](C)C[C@@H](C)SS
0.0, 12.2 ± 0.7, 19.6 ± 0.7, 21.4 ± 0.7

COC(=O)C(C)N=C=O < C=C1NC(=O)OC1OC < COC1OC(=O)N=C1C < COC(C)(C=O)N=C=O
0.0, 10.7 ± 0.6, 11.3 ± 0.6, 21.1 ± 0.6

CC(C)C(=O)BS < CC(C)C1(S)BO1 < CC(C)BC(=O)S
0.0, 14.2 ± 0.5, 21.0 ± 0.5

C[C@H]1CN[C@@]2([SiH3])CNC2=N1 < C[C@H]1CN[C@H]([SiH3])C2=NCN21 < CC1CNC([SiH3])=C2NCN21 < C=[NH+]C1=C([SiH3])NCC(C)[N-]1 < CC1CNC([SiH3])=C2[N-]C[NH+]21 < C[C@H]1[C@@H]2N[C@H]([SiH3])[C@@]23NCN13
0.0, 5.9 ± 0.7, 11.5 ± 0.7, 21.1 ± 2.1, 45.8 ± 0.8, 47.1 ± 0.7

FC(F)=C/C=C/Cl < FC1(F)C=C(Cl)C1 < FC1(F)[C@H]2[C@H](Cl)[C@H]21
0.0, 1.8 ± 0.5, 25.5 ± 0.5

CC/N=[N+](/C)[S-] < C=NN(C)SC < [CH]NN(C)SC
0.0, 7.3 ± 0.5, 48.8 ± 0.5

C1=NCC2=CCOC12 < C=C=C1CN=CC1O < C=C=C(C=O)CN=C < CC#CC/N=C\C=O < C=C=CC/N=C\C=O < C=C=C1CN[C]C1O
0.0, 12.0 ± 0.6, 19.4 ± 0.6, 25.3 ± 0.6, 27.2 ± 0.6, 45.5 ± 0.6

C/C=N/SC1(C)C=CC=CN1 < C/C=N/SC1(C)CC=CC=N1 < C/C=N/S[C@]1(C)[C@@H]2C=CCN21
0.0, 4.0 ± 0.8, 25.2 ± 0.8

CN1CNC(N)(F)C1 < CN(C)CNC(=N)F < C=NC(N)(F)CNC
0.0, 5.0 ± 0.6, 12.5 ± 0.6

C[C@H]1NCC(=N)[C@@H]1C < CC[C@H]1C=N[C@H](C)N1 < C/C=N\CC(=N)CC < C=CN1CC1(N)CC
0.0, 1.3 ± 0.6, 12.3 ± 0.6, 30.9 ± 0.6